Computed reactions, easiest found (gas phase, no zero-point energy; products apart; closed-shell steps only; from a machine-learned potential)

CC(=O)O/C=C\C=N

| product | barrier (eV) | reaction energy (eV) |
|---|---|---|
| CC(=O)OC1C=CN1 | 2.40 ± 0.02 | +0.87 ± 0.02 |
| C=C=O.N=CCC=O | 2.81 ± 0.03 | +1.43 ± 0.02 |
| C=C(O)O/C=C\C=N | 3.27 ± 0.02 | +1.17 ± 0.02 |
| CC1(O)OC=CC1=N | 3.74 ± 0.02 | +0.04 ± 0.02 |

CC(=O)O/C=C/C=N/CF

| product | barrier (eV) | reaction energy (eV) |
|---|---|---|
| C=C=O.O=CC/C=N/CF | 2.81 ± 0.03 | +1.47 ± 0.03 |
| C#C/C=N/CF.CC(=O)O | 2.84 ± 0.03 | +1.42 ± 0.03 |

CC/C=C/C=N\C=O

| product | barrier (eV) | reaction energy (eV) |
|---|---|---|
| CCC/C=C\N=C=O | 1.29 ± 0.02 | -0.65 ± 0.02 |

CC(=O)N/N=C/C=C/OC(C)=O

| product | barrier (eV) | reaction energy (eV) |
|---|---|---|
| CC(=N)O.CC(=O)O/C=C/C#N | 2.32 ± 0.04 | -0.34 ± 0.04 |
| C=C=O.CC(=O)N/N=C/CC=O | 2.71 ± 0.04 | +1.35 ± 0.04 |
| C.CC(=O)O/C=C/C=N/N=C=O | 3.86 ± 0.04 | +0.72 ± 0.04 |

C#C/C=C\C=N/CC#N

| product | barrier (eV) | reaction energy (eV) |
|---|---|---|
| C#C[C@@H]1C[C@@H]1/N=C\C#N | 2.30 ± 0.09 | +0.39 ± 0.03 |
| C=C=CC=C=NCC#N | 2.34 ± 0.03 | +0.32 ± 0.03 |
| C#CC(C#N)/C=C/N=C | 3.58 ± 0.09 | +0.24 ± 0.03 |
| N#C/C=N/C1C=CC=C1 | 4.40 ± 0.09 | -1.14 ± 0.03 |

N#Cc1ccc(/C=C/C=N\C2CO2)cc1

| product | barrier (eV) | reaction energy (eV) |
|---|---|---|
| N#Cc1ccc(C/C=C\N=C2\CO2)cc1 | 1.80 ± 0.05 | +0.20 ± 0.05 |
| N#Cc1ccc(/C=C/C=N\CC=O)cc1 | 2.08 ± 0.05 | -0.76 ± 0.05 |

C#C/N=C/C=C/C1CC1

| product | barrier (eV) | reaction energy (eV) |
|---|---|---|
| C#CN1C=CC1C1CC1 | 1.82 ± 0.03 | +0.97 ± 0.03 |

CC#C/C=C/C=N/O

| product | barrier (eV) | reaction energy (eV) |
|---|---|---|
| C=C=C=CC/C=N/O | 3.33 ± 0.02 | +0.75 ± 0.02 |
| CC#C/C=C/CN=O | 3.38 ± 0.02 | +0.90 ± 0.02 |
| CC#CC=C=CNO | 3.39 ± 0.02 | +1.41 ± 0.02 |